Isomers, calculated energies in kJ/mol (gas phase, no zero-point energy; best shapes found)

CC/C(=N\C)C(C)CC=O  0
C=N/C(=C/C)C(C)CCO  50 ± 3
C/C=C1\C(C)CCON1C  143 ± 3

C[C@@]1(P)NCC[C@H]1N  0
CC(=P)C(N)CCN  35 ± 2
C=C(P)C(N)CCN  51 ± 2

CC1(C)CC[C@@H](F)[C@H]1O  0
C=CC(C)(C)C(O)CF  80 ± 3
C[C@@H]1O[C@@H](CF)C1(C)C  100 ± 3

C/N=C1\CCC(N)CO1  0
C/N=C1\CCNCCO1  38 ± 3
C=C/C(=N\C)OCCN  58 ± 3
C=N/C(=C\C)OCCN  93 ± 3

C=C=C1CC(=O)O1  0
C=C=C1C=C(O)O1  136 ± 1
C#C[C@@]12C[C@]1(O)O2  278 ± 1

CC1(S)CC=NC1=S  0
CC1(S)C=CN=C1S  11 ± 2
C[C@@]12CC=N[C@]1(S)S2  21 ± 2
C/C=N\C(=S)C(C)=S  56 ± 2
C[C@@]12CC=[NH+][C@]1([S-])S2  95 ± 2
CC12[SH+]C1CN=C2[S-]  179 ± 2
CC(=S)C/C=N\[C]S  184 ± 2